Computed reactions, easiest found (gas phase, no zero-point energy; products apart; machine-learned potential, ±3 kJ/mol)

# CC(=O)C(C)C(=S)CO

| product | barrier (kJ/mol) | reaction energy (kJ/mol) | kind |
|---|---|---|---|
| C[C@@H]1C(=S)CO[C@]1(C)O | 158 | -27 |  |
| CC(=[OH+])C(C)/C([S-])=C\O | 203 | 200 | [1,5] hydrogen shift |
| C/C=C(/S)CO.C=C=O | 227 | 138 | loss of ketene |
| C=C1O[C@@](S)(CO)[C@H]1C | 259 | 88 |  |
| CC1=C(CO)SOC1C | 350 | 71 |  |